Computed activation energies (electronic energies, gas phase; relative to separate molecules; closed-shell steps only; from a machine-learned potential)

From C/C=C(/S)C(C)(O)F

| product | barrier (kJ/mol) |
|---|---|
| C/C=C(/S)C(C)=O.F | 176 ± 2 |
| C=C(O)/C(S)=C\C.F | 215 ± 2 |
| C=C/C(S)=C(\C)O.F | 217 ± 2 |
| CCC(=S)C(C)(O)F | 244 ± 2 |
| C=C/C(S)=C(\C)F.O | 296 ± 2 |
| C=CC(=S)C(C)(O)F.[H][H] | 305 ± 2 |

---

From CC[N+](C)(C)CC(=O)O

| product | barrier (kJ/mol) |
|---|---|
| C=C.C[NH+](C)CC(=O)O | 280 ± 3 |
| CC[OH+]C(=O)CN(C)C | 323 ± 3 |
| C[N+]1(C)CCC(O)(O)C1 | 347 ± 3 |
| CCN(C)CC(=O)[OH+]C | 350 ± 3 |
| CC[N+](C)(C)C(=O)CO | 379 ± 3 |

---

From ClCNC1PS1

| product | barrier (kJ/mol) |
|---|---|
| S=[PH]=CNCCl | 100 ± 2 |
| C=NC1PS1.Cl | 133 ± 2 |
| S/P=C/NCCl | 187 ± 2 |

---

From C[C@@H]1CC([C@@H](C)F)=C(Cl)O1

| product | barrier (kJ/mol) |
|---|---|
| C=CC1=C(Cl)OC(C)C1.F | 230 ± 3 |
| CC/C=C(\C(=O)Cl)C(C)F | 239 ± 3 |
| C=CC/C(=C(\O)Cl)C(C)F | 245 ± 3 |
| C=CC[C@H](C(=O)Cl)[C@@H](C)F | 270 ± 3 |

---

From NC1=COC(N=O)C1

| product | barrier (kJ/mol) |
|---|---|
| NC1(C=O)CC=NO1 | 114 ± 2 |
| N/C(=C/[O-])CC=[N+]=O | 177 ± 9 |
| N=C1C[C@@H]2O[C@H]1N2O | 188 ± 3 |
| C=C(N)C1OC=NO1 | 210 ± 2 |
| NC1=CO/C(=N/O)C1 | 267 ± 2 |

---

From C=C(C)C(=S)S.C=CC(=C)C=C

| product | barrier (kJ/mol) |
|---|---|
| C=CC1=CCC(C)(C(=S)S)CC1 | 53 ± 4 |